[1,5] hydrogen shift, calculated (gas phase, electronic energies; closed-shell steps only; from a machine-learned potential, ±0.6 kcal/mol)

(barrier; kcal/mol)
CC1=NCON=C1 | CC1=CNOC=N1 | 49.2
C=C=C(CN)C(=O)F | C#C/C(CN)=C(\O)F | 55.9
C/C(C#N)=[N+](\N)[Si](C)([O-])CBr | C=C(C#N)N(N)[Si](C)(O)CBr | 30.5
C#CC1=C(N)[C@H](N)[C@@](C)(F)O1 | C=C=C1O[C@](C)(F)[C@@H](N)C1=N | 45.2
NCSC1=NCN=C1 | NCSc1cnc[nH]1 | 42.2
CCC(CC)=C1C=CO1 | C/C=C(\CC)C1=CCO1 | 72.3